Ring closure (ring of 4), calculated (gas phase, electronic energies; closed-shell steps only)

(barrier, reaction energy; kJ/mol)
C=NC(=S)COC | COCC1=NCS1 | 94 ± 2 | -10 ± 2
C=CC(C)=S | CC1=CCS1 | 135 ± 1 | +16 ± 2
C=C(C)C=C=C(C)N | CC1=C/C(=C(\C)N)C1 | 162 ± 2 | -20 ± 2
C=C=C/C(C)=C(/C)F | C=C1C=C(C)C1(C)F | 172 ± 2 | -39 ± 2
C=CC(=C)C(=C)C(=C)N | C=CC1=C(C(=C)N)CC1 | 179 ± 3 | +7 ± 3
CC(=S)c1ccc(F)cc1 | CC1=C2C=CC(F)=CC2S1 | 180 ± 3 | +151 ± 3
CC(=S)c1ccc(Cl)cc1 | CC1=C2C=CC(Cl)=CC2S1 | 181 ± 3 | +151 ± 3
C=N/C=C(\C)CBr | CC1(CBr)C=NC1 | 189 ± 2 | +32 ± 2
C=CC(=O)C(C)=N | CC(=N)C1=CCO1 | 220 ± 2 | +94 ± 2
C=NC1=CCN1 | C1N=C2NCC12 | 224 ± 2 | +110 ± 2
C=C(C=N)/N=C\O | N=CC1=NC(O)C1 | 242 ± 2 | +68 ± 2
FC1CC=NC(=S)S1 | F[C@@H]1C[C@@H]2N=C(S1)S2 | 262 ± 2 | +217 ± 2